Calculated reactions (gas phase, electronic energies; products apart; ±0.8 kcal/mol)

C[C@@H:3]1SC[C@:2](C=[CH2:1])(N=O)[N:4]1C → C/[C:3](SC/[C:2](=C\[CH3:1])N=O)=[N:4]\C (rearrangement): broken C2-N4, C3-H5; formed C1-H5; reaction energy -5.5 kcal/mol   barrier 42.7 kcal/mol

C[C@@H]1SC[C@@:3](N=[O:4])([CH:2]=[CH2:1])N1C → CC1SC/[C:3](=N\[OH:4])N1C.[CH:1]#[CH:2] (loss of acetylene): broken C1-H5, C2-C3; formed O4-H5; reaction energy 13.8 kcal/mol   barrier 51.2 kcal/mol

C[C@H]1SC[C@@:2](C=[CH2:1])(N=O)[N:3]1[CH3:4] → CC(SC/[C:2](=C/[CH3:1])N=O)[N:3]=[CH2:4] (rearrangement): broken C2-N3, C4-H5; formed C1-H5; reaction energy 5.1 kcal/mol   barrier 59.7 kcal/mol